Computed activation energies (gas phase, no zero-point energy; relative to separate molecules; closed-shell steps only; machine-learned potential)

BPC[NH:1][CH:2](C=O)[OH:3]>>BPC[NH2:1].O=C[CH:2]=[O:3]
broken N1–C2, O3–H4; formed N1–H4
activation energy 39.2 ± 0.6 kcal/mol

B[PH:1]C[NH:2]C(O)C=O>>[BH2-]=[P:1]C[NH2+:2]C(O)C=O
broken P1–H3; formed N2–H3
activation energy 40.3 ± 0.6 kcal/mol

BPC[NH:1][CH:2](C=O)[OH:3]>>BPC/[N:1]=[CH:2]\C=O.[OH2:3]
broken N1–H4, C2–O3; formed O3–H4
activation energy 61.3 ± 0.6 kcal/mol

BPC[NH:1][CH:2](C=O)[OH:3]>>BPC/[N:1]=[CH:2]/C=O.[OH2:3]
broken N1–H4, C2–O3; formed O3–H4
activation energy 61.5 ± 0.6 kcal/mol

BPCN[CH:1]([OH:2])[CH:3]=O>>BPCN[CH:1]=[C:3]=O.[OH2:2]
broken C1–O2, C3–H4; formed O2–H4
activation energy 71.6 ± 0.6 kcal/mol

B[PH:1]CNC(O)[CH:2]=[O:3]>>B[P:1]1CNC(O)[CH2:2][O:3]1
broken P1–H4; formed P1–O3, C2–H4
activation energy 72.2 ± 0.6 kcal/mol


O1[CH:4]2[C-]([SH:3])[S+:5]12.O=c1oo[c:2](O)[cH:1]1>>O=C1OO[C@@:2](O)([C@@H:4]2O[S:5]C2=[S:3])[CH2:1]1
broken S3–H6, C4–S5; formed C1–H6, C2–C4
activation energy 21.3 ± 0.9 kcal/mol

O=c1ooc([OH:2])[cH:1]1.S[C-:3]1[CH:4]2O[S+:5]12>>O=C1OOC(=[O:2])[CH:1]1[C:3]1(S)[CH2:4]O[S:5]1
broken O2–H6, C4–S5; formed C1–C3, H6–C4
activation energy 21.4 ± 0.8 kcal/mol

O1[CH:4]2[C-]([SH:3])[S+:5]12.Oc1c[c:2](=[O:1])oo1>>OC1=C[C@@:2]([OH:1])([C@@H:4]2O[S:5]C2=[S:3])OO1
broken S3–H6, C4–S5; formed O1–H6, C2–C4
activation energy 24.2 ± 0.9 kcal/mol


C=C1[Si@@H](C)[S:4][C@@H:1]1[CH2:2][Cl:3]>>C=C1[Si@@H](C)[S:4][CH2:2][C@@H:1]1[Cl:3]
broken C1–S4, C2–Cl3; formed C1–Cl3, C2–S4
activation energy 42.8 ± 0.6 kcal/mol

C=[C:1]1[C@@H:2](CCl)[S:3][Si@@H:4]1C>>C=[C:1]=[CH:2]CCl.C[SiH:4]=[S:3]
broken C1–Si4, C2–S3
activation energy 47.7 ± 0.6 kcal/mol

C[Si@@H]1C(=[CH2:1])[C@@H:2](CCl)[S:3]1>>C[SiH]1/C(=[CH:2]\CCl)[CH2:1][S:3]1
broken C2–S3; formed C1–S3
activation energy 56.4 ± 2.1 kcal/mol


FC1=C2C=N[CH:1]([NH:2][O:3]1)[O:4]2>>FC(C(/C=N\[CH:1]=[NH:2])=[O:4])=[O:3]
broken C1–O4, N2–O3
activation energy 3.4 ± 0.7 kcal/mol


CC[C@H:3]([C@@H:2](O)[BH2:1])[F:4]>>CC/[CH:3]=[CH:2]/O.[BH2:1][F:4]
broken B1–C2, C3–F4; formed B1–F4
activation energy 10.2 ± 0.5 kcal/mol

B[C@H:1](O)[C@@H:2](CC)[F:3]>>B/[C:1](O)=[CH:2]/CC.[FH:3]
broken C1–H4, C2–F3; formed F3–H4
activation energy 48.6 ± 0.5 kcal/mol

B[C@H](O)[C@H:1]([F:2])[CH2:3]C>>BC(O)/[CH:1]=[CH:3]/C.[FH:2]
broken C1–F2, C3–H4; formed F2–H4
activation energy 58.0 ± 0.5 kcal/mol

B[C@H:1]([OH:2])[C@H:3](F)[CH2:4]C>>C/[CH:4]=[CH:3]/F.[BH2-]=[CH:1][OH2+:2]
broken C1–C3, C4–H5; formed O2–H5
activation energy 77.0 ± 0.5 kcal/mol

CC[C@@H](F)[C@H:2]([BH2:1])[OH:3]>>CCC(F)[CH:2]=[BH:1].[OH2:3]
broken B1–H4, C2–O3; formed O3–H4
activation energy 85.2 ± 0.5 kcal/mol


S[C@H:1]1[C@@H:2]2[O:3][C@:4]12Br>>S/[CH:1]=[CH:2]\[C:4](Br)=[O:3]
broken C1–C4, C2–O3
activation energy 17.5 ± 0.5 kcal/mol

S[C@H:1]1[C@@H:2]2[O:3][C@:4]12Br>>S/[CH:1]=[C:4](/Br)[CH:2]=[O:3]
broken C1–C2, O3–C4
activation energy 18.4 ± 0.5 kcal/mol

Br[C@@:4]12[C@@H]([SH:1])[C@@H:2]1[O:3]2>>Br[C:4](C1[SH+:1][CH-:2]1)=[O:3]
broken C2–O3, C2–C4; formed S1–C2
activation energy 22.5 ± 0.4 kcal/mol

S[C@H]1[C@@H:1]2O[C@:2]12[Br:3]>>S[C@H]1[C@@H:1]([Br:3])O[C:2]1
broken C1–C2, C2–Br3; formed C1–Br3
activation energy 35.6 ± 0.4 kcal/mol


CS[C@@H](C)CC[C@H:1]([NH2:2])[Cl:3]>>CSC(C)CC[CH:1]=[NH:2].[ClH:3]
broken C1–Cl3, N2–H4; formed Cl3–H4
activation energy 21.5 ± 0.7 kcal/mol

C[S:1][C@H:2](CC[C@H](N)Cl)[CH3:3]>>C[SH:1].NC(Cl)CC[CH:2]=[CH2:3]
broken S1–C2, C3–H4; formed S1–H4
activation energy 71.0 ± 0.7 kcal/mol

CS[C@@H](C)C[CH2:1][C@H:2]([NH2:3])[Cl:4]>>CSC(C)C/[CH:1]=[CH:2]/[NH2:3].[ClH:4]
broken C1–H5, C2–Cl4, N3–H6; formed N3–H5, Cl4–H6
activation energy 76.3 ± 0.6 kcal/mol

CS[C@@H](C)C[CH2:1][C@@H:2](Cl)[NH2:3]>>CSC(C)C/[CH:1]=[CH:2]\Cl.[NH3:3]
broken C1–H4, C2–N3; formed N3–H4
activation energy 81.9 ± 0.6 kcal/mol

C[C@H:3]([S:2][CH3:1])[CH2:4]C[C@H](N)Cl>>C/[C:3]([SH:2])=[CH:4]/CC(N)Cl.[CH4:1]
broken C1–S2, C3–H5, C4–H6; formed C1–H6, S2–H5
activation energy 85.2 ± 2.1 kcal/mol


C1O[CH:1]=[CH:3][C:2]1=[O:4].C1S[C:6]1(N=[CH2:5])[SH:7]>>C1O[C@@H:1]2[C@H:3]([CH2:5]/N=[C:6]3/CS3)[C@@:2]1([SH:7])[O:4]2
broken C6–S7; formed C1–O4, C2–S7, C3–C5
activation energy 67.0 ± 1.0 kcal/mol